[1,3] hydrogen shift, calculated reaction energy (gas phase, no zero-point energy; closed-shell steps only; from a machine-learned potential, ±3 kJ/mol)

(reaction energy; kJ/mol)
- CCC=C=C(O)N(C)C → CC/C=C\C(=O)N(C)C: -159
- C=C1CCC(O)=NO1 → C=C1CCC(=O)NO1: -20
- C=CC/N=C(\C)NC → C=CCN/C(C)=N/C: +3
- C=C1CC[Si](O)(S)S1 → C=C1CC[Si]([O-])(S)[SH+]1: +176
- C=C1CC[Si](O)(S)S1 → C=C1CC[Si]([O-])([SH2+])S1: +192
- CC(C)(NCN)[SiH2]Cl → CC(C)([NH2+]CN)[SiH-]Cl: +155
- C=C(O)B(C)O → CB(O)C(C)=O: -20
- CCC(=C=NO)/C=N/OC → CCC(/C=N/OC)=C\N=O: -13
- NC/C(O)=C\S → NCC(O)C=S: +15
- C=NCC(=O)C(=O)CC=O → C=NCC(=O)/C(O)=C\C=O: +2
- N[SiH]1C(=O)CCOC1=S → N[SiH]1C(=S)OCC=C1O: +10
- C[SiH2][C@H]1C(C)=NCO[C@@H]1C → C=C1NCO[C@H](C)[C@H]1[SiH2]C: +41
- C/C(=C\O)CCC(C)(C)Cl → CC(C=O)CCC(C)(C)Cl: -31
- C/C=N/C(O)(O)C(C)C → C=CNC(O)(O)C(C)C: +22
- C=C(C)[C@H](C(C)=O)[C@H](C)N → C=C(C)[C@H](C(=C)O)[C@H](C)N: +60